Calculated reaction energies (gas phase, no zero-point energy; relative to separate molecules; products apart, ions in contact; closed-shell steps only; from a machine-learned potential)

**CCOC=S.N/C(=C/O)CO**

| product | reaction energy (kcal/mol) | kind |
|---|---|---|
| CCO[C@H](S)[C@H](O)C(=N)CO | -15.2 ± 0.8 | addition |
| CCO[C@H](S)[C@@](N)(C=O)CO | -19.7 ± 0.8 | addition |
| CCOCSC(O)/C(N)=C/O | -14.7 ± 0.8 | addition |

**C=C1C2=NN(O)NNN12.CC(=S)OCl**

| product | reaction energy (kcal/mol) | kind |
|---|---|---|
| CC([O-])=S.ON1N=C2C(CCl)=[N+]2NN1 | 3.3 ± 2.2 | halogen transfer |
| C=C(OCl)SC12NN(O)NNN1C2=C | -9.5 ± 1.0 | addition |
| C=C(OCl)SCC1C2=NN(O)NNN21 | -10.7 ± 1.0 | addition |
| C=C1C2=NN(OC(C)(S)OCl)NNN12 | 4.9 ± 1.0 | addition |

**CN1N2C[C@H]2[C@@]1(C=O)C(=O)Cl**

| product | reaction energy (kcal/mol) | kind |
|---|---|---|
| C=NN1CC1/C(=C\O)C(=O)Cl | -22.2 ± 0.8 |  |
| C/N=N/[C@H]1C[C@@]1(C=O)C(=O)Cl | -27.0 ± 0.8 |  |
| CN1C(=O)[C@@](Cl)(C=O)[C@@H]2CN21 | -33.6 ± 0.8 |  |
| CN[C@](C=O)(C(=O)Cl)[C@@H]1C=N1 | -15.8 ± 0.8 |  |

**CCC1=NC1Br.O=C1SC(=O)C1=O**

| product | reaction energy (kcal/mol) | kind |
|---|---|---|
| CCC1(OC2C(=O)SC2=O)N=C1Br | -7.4 ± 0.9 | addition |

**C[C@H](O)[C@]1(Cl)CC[C@@H](C=O)O1**

| product | reaction energy (kcal/mol) | kind |
|---|---|---|
| C[C@H](O)C1=CC[C@@H](C=O)O1.Cl | 21.1 ± 0.8 | loss of hydrogen chloride |
| C/C(O)=C1/CCC(C=O)O1.Cl | 21.4 ± 0.8 | loss of hydrogen chloride |
| C[C@H](O)[C@]1(Cl)CC/C(=C\O)O1 | 7.9 ± 0.8 | [1,3] hydrogen shift |
| C=C[C@]1(Cl)CC[C@@H](C=O)O1.O | 17.9 ± 0.8 | loss of water |
| C/C(O)=C(/Cl)CCC(O)C=O | 9.5 ± 0.8 |  |
| C[C@H](O)[C@](O)(Cl)C/C=C/C=O | 4.1 ± 0.8 |  |
| C[C@H](O)/C(Cl)=C/C[C@H](O)C=O | 14.3 ± 0.8 |  |

**O/C=C1/CCNC1**

| product | reaction energy (kcal/mol) | kind |
|---|---|---|
| O=CC1CCNC1 | -8.7 ± 0.5 | [1,3] hydrogen shift |
| C=C(CO)CC=N | 5.2 ± 0.5 |  |
| C=NCC(=C)CO | 13.6 ± 0.5 |  |
| O=C=C1CCNC1.[H][H] | 28.3 ± 0.5 | loss of hydrogen |
| OCC12CCN1C2 | 28.4 ± 0.5 |  |

**CP/C=C(/O)F.OC12CN1C2**

| product | reaction energy (kcal/mol) | kind |
|---|---|---|
| CPC=C=O.F.OC12CN1C2 | 3.8 ± 0.8 | loss of hydrogen fluoride |

**OC/C=[O+]/c1ccccc1**

| product | reaction energy (kcal/mol) | kind |
|---|---|---|
| [OH+]=CCOc1ccccc1 | -0.7 ± 0.4 | [1,2] hydrogen shift |
| [OH2+]C[C]Oc1ccccc1 | 50.6 ± 0.4 | [1,3] hydrogen shift |
| [OH2+]/C=C/Oc1ccccc1 | 20.1 ± 0.4 | [1,2] hydrogen shift |